[R]CC(=O)Cl with formonitrile oxide ([3+2] cycloaddition): computed barriers against R (gas phase, electronic energies; relative to separate molecules; lowest routes found; machine-learned potential, ±0.7 kcal/mol)

R = carbamoyl: C#[N+][O-].NC(=O)CC(=O)Cl → NC(=O)CC1(Cl)OC=NO1

R,barrier relative to R = H / kcal/mol,reaction energy / kcal/mol
2-hydroxyethyl,0.2,-29.3
methyl,-0.3,-29.7
fluoromethyl,-0.7,-29.6
propynyl,0.2,-30.6
formyl,1.1,-30.0
2-thienyl,0.1,-30.0
carbamoyl,-0.4,-31.7
hydroxy,-0.9,-30.5
H,0.0,-29.8
fluoro,-1.5,-31.1
trimethylsilyl,1.8,-26.8
2-oxopropyl,0.5,-29.2
(R = H: 19.6 kcal/mol)